[1,3] hydrogen shift, calculated barrier and reaction energy (gas phase, no zero-point energy; closed-shell steps only)

barrier, reaction energy in kcal/mol
B[C@@H]1CO[C@@H](C)C1 → [BH3-][C@@H]1C=[O+][C@@H](C)C1: 14.7 ± 0.5, 13.4 ± 0.5
O=C(Cl)[C@@H]1C[C@@]2(Br)C[C@@H]12 → O/C(Cl)=C1\C[C@@]2(Br)C[C@@H]12: 78.8 ± 0.6, 19.9 ± 0.6
CONC(C)/C(S)=C/N → CON[C@@H](C)[C@@H](S)C=N: 73.5 ± 0.6, 4.7 ± 0.6
C#CN(CC)/C(C)=N\C → C#CN(CC)C(=C)NC: 60.5 ± 0.6, 3.7 ± 0.6
C[C@@](N)(S)C#C[C@@H]1C=N1 → C[C@@]([NH3+])([S-])C#C[C@@H]1C=N1: 31.0 ± 0.6, 21.0 ± 0.6
C=NC(N)([SiH3])C(C)=S → C=NC(N)([SiH3])C(=C)S: 62.9 ± 0.6, 7.3 ± 0.6
CC[SiH2]C(N)C(C)=C=O → CC[SiH-][C@@H](N)[C@@H](C)C#[O+]: 60.9 ± 0.6, 47.0 ± 2.1
C=C(NO)C1=C(PCl)C1=O → C/C(=N/O)C1=C(PCl)C1=O: 57.7 ± 0.7, -11.4 ± 0.7
C/N=C(\CO)C(O)F → CN/C(CO)=C(\O)F: 69.5 ± 0.6, 7.2 ± 0.6
C=C(N)CC(=C)OC → C=C(CC(C)=N)OC: 70.3 ± 0.6, -2.7 ± 0.6
PCCOC1(Cl)N=NCC1=S → PCCOC1(Cl)N=NC=C1S: 67.1 ± 0.8, -1.1 ± 0.8
CC1(C)OC(N=S)=NN=C1O → CC1(C)OC(N=S)=NNC1=O: 34.1 ± 2.1, -15.5 ± 2.1
CSOC1ONC(=O)/C1=C\Cl → CSOC1ON=C(O)/C1=C\Cl: 52.2 ± 0.8, 1.9 ± 0.8
CN(CN)C1=CP1 → CN(CN)C1=PC1: 46.6 ± 0.5, -12.0 ± 0.5
OCCC=C(O)O → O=C(O)CCCO: 53.5 ± 0.3, -22.6 ± 0.3